Easiest reactions found, calculated (gas phase, no zero-point energy; relative to the pair in contact; products in contact; closed-shell steps only; ±0.9 kcal/mol)

Reactions of C=[N+]([O-])[O-].N#CCCC(=O)N=[N+]=[N-]
→ C=[N+]([O-])OC(=O)CCC#N.[N-]=[N+]=[N-]: barrier 9 kcal/mol, reaction energy 4 kcal/mol  (substitution at carbon)
→ N#CCCC(=O)C[N+](=O)[O-].[N-]=[N+]=[N-]: barrier 9 kcal/mol, reaction energy -4 kcal/mol  (substitution at carbon)
→ N#CCCC([O-])(C[N+](=O)[O-])N=[N+]=[N-]: barrier 12 kcal/mol, reaction energy -4 kcal/mol  (addition)
→ N#CCCC(=O)OCN=O.[N-]=[N+]=[N-]: barrier 27 kcal/mol, reaction energy -19 kcal/mol
→ [C-]#N.[N-]=[N+]=NC(=O)CCC[N+](=O)[O-]: barrier 54 kcal/mol, reaction energy 5 kcal/mol  (substitution at carbon)
→ C=[N+]([O-])OCCC#N.[C-]#[O+].[N-]=[N+]=[N-]: barrier 93 kcal/mol, reaction energy 18 kcal/mol  (loss of carbon monoxide)

* * *

Reactions of C=[N+]([O-])[O-].c1ccc(C2CC2)nc1
→ C=N[O-].[O-][n+]1ccccc1C1CC1: barrier 86 kcal/mol, reaction energy 21 kcal/mol  (substitution at oxygen)